Easiest reactions found, calculated (gas phase, electronic energies; reactants and products apart; closed-shell steps only; ±0.6 kcal/mol)

{"reactant": "C/C(N)=C(\\C)C1(C)CO1", "reactions_kcal_mol": [{"product": "CC(=N)/C(C)=C(\\C)CO", "barrier": 36.3, "reaction_energy": -8.6}]}

{"reactant": "CCOCC(F)Cl", "reactions_kcal_mol": [{"product": "CCO/C=C\\F.Cl", "barrier": 62.8, "reaction_energy": 20.1, "type": "loss of hydrogen chloride"}, {"product": "CCOC(F)CCl", "barrier": 63.8, "reaction_energy": -8.4}, {"product": "CCO/C=C\\Cl.F", "barrier": 69.0, "reaction_energy": 12.4, "type": "loss of hydrogen fluoride"}, {"product": "C=C.OCC(F)Cl", "barrier": 69.2, "reaction_energy": 17.1, "type": "loss of ethylene"}, {"product": "CCO/C=C/Cl.F", "barrier": 70.8, "reaction_energy": 11.8, "type": "loss of hydrogen fluoride"}]}

{"reactant": "C#CC(Br)=C=C.O/C=C/NO", "reactions_kcal_mol": [{"product": "C=C=C(Br)C(=C)C(C=O)NO", "barrier": 21.6, "reaction_energy": -50.8, "type": "addition"}, {"product": "C=C1C(Br)=C=C[C@@H](O)[C@@H]1NO", "barrier": 27.2, "reaction_energy": -37.5, "type": "[4+2] cycloaddition"}]}

{"reactant": "CC(=N)C(C)=N.CO/C(C)=N/N", "reactions_kcal_mol": [{"product": "CO[C@@](C)(N=N)[C@](C)(N)C(C)=N", "barrier": 30.3, "reaction_energy": -0.8, "type": "addition"}, {"product": "COC(C)(/N=C(/C)C(C)=N)NN", "barrier": 47.2, "reaction_energy": 1.9, "type": "addition"}, {"product": "CC(=N)/C(C)=N\\C(C)=N\\N.CO", "barrier": 80.1, "reaction_energy": 6.5}]}

{"reactant": "C[C@@H](ON)S[C@@H](O)CO", "reactions_kcal_mol": [{"product": "CC(S)ON.O=CCO", "barrier": 49.8, "reaction_energy": 14.7}]}

{"reactant": "CC/C([SiH2]O)=C(/C)N", "reactions_kcal_mol": [{"product": "CCC([SiH2][O-])C(C)=[NH2+]", "barrier": 47.9, "reaction_energy": 25.7, "type": "[1,3] hydrogen shift"}, {"product": "CCC([SiH2]O)C(C)=N", "barrier": 63.9, "reaction_energy": 0.0, "type": "[1,3] hydrogen shift"}, {"product": "C.C=C([SiH2]O)C(C)=N", "barrier": 67.8, "reaction_energy": 16.2, "type": "loss of methane"}, {"product": "[CH2-]/C([NH3+])=C(/CC)[SiH2]O", "barrier": 77.0, "reaction_energy": 59.4, "type": "[1,3] hydrogen shift"}]}

{"reactant": "CC(=N)/C=C/F.O=C[C@]12C[C@H]1C2", "reactions_kcal_mol": [{"product": "C=C(/C=C/F)N[C@@H](O)[C@]12C[C@H]1C2", "barrier": 33.1, "reaction_energy": -5.4, "type": "addition"}, {"product": "C/C(N)=C/[C@@H](F)[C@@H]1[C@@H]2C[C@]12C=O", "barrier": 43.0, "reaction_energy": -23.7, "type": "addition"}]}

{"reactant": "C=CCOP(C)F", "reactions_kcal_mol": [{"product": "C=CCOP=C.F", "barrier": 66.2, "reaction_energy": 47.4, "type": "loss of hydrogen fluoride"}, {"product": "C=CC=O.CPF", "barrier": 68.4, "reaction_energy": 32.7}, {"product": "C/C=C/OP(C)F", "barrier": 76.6, "reaction_energy": -3.5, "type": "[1,3] hydrogen shift"}, {"product": "C=C=C.CP(O)F", "barrier": 78.3, "reaction_energy": 23.3}, {"product": "CP(F)/C=C\\CO", "barrier": 79.2, "reaction_energy": 16.1}, {"product": "CCC1COP1F", "barrier": 79.9, "reaction_energy": -1.8}, {"product": "FP1CCCCO1", "barrier": 105.1, "reaction_energy": -20.6}]}

{"reactant": "C=C1OCC(=S)C1SC", "reactions_kcal_mol": [{"product": "C=S.CC1=CC(=S)CO1", "barrier": 34.8, "reaction_energy": 11.4}, {"product": "C=C1C=C(S)CO1.C=S", "barrier": 34.9, "reaction_energy": 24.2}, {"product": "C=C1OC=C(S)C1SC", "barrier": 63.0, "reaction_energy": -1.7, "type": "[1,3] hydrogen shift"}, {"product": "C=C1[OH+]CC([S-])=C1SC", "barrier": 67.6, "reaction_energy": 43.3, "type": "hydrogen shift"}]}

{"reactant": "O=C(Cl)/C(=N\\O)C1CC[SiH2]1", "reactions_kcal_mol": [{"product": "Cl.O=C=C(N=O)C1CC[SiH2]1", "barrier": 38.5, "reaction_energy": 32.0, "type": "loss of hydrogen chloride"}, {"product": "O/N=C1/[C@H]2CC[Si@H]2O[C@@H]1Cl", "barrier": 55.5, "reaction_energy": -29.0}, {"product": "O=C(Cl)C1=NC1CC[SiH2]O", "barrier": 66.2, "reaction_energy": -37.7}]}

{"reactant": "CNC1=N[SiH2]NO1", "reactions_kcal_mol": [{"product": "C/N=C1/N[SiH2]NO1", "barrier": 51.6, "reaction_energy": 6.7, "type": "[1,3] hydrogen shift"}, {"product": "CNC(=O)/N=[SiH]\\N", "barrier": 54.4, "reaction_energy": -40.8}, {"product": "CN=C=N[SiH2]NO", "barrier": 60.6, "reaction_energy": 11.8}, {"product": "CN1[SiH2]NOC1=N", "barrier": 82.2, "reaction_energy": 4.1, "type": "[1,3] shift of a group"}]}

{"reactant": "C1=NN[SiH2]C1.CC/C(Cl)=N\\Br", "reactions_kcal_mol": [{"product": "CCC1(Cl)NN=CC[SiH2]N1Br", "barrier": 21.5, "reaction_energy": -14.6}, {"product": "CCC(Cl)(NBr)N1C=C[SiH2]N1", "barrier": 36.7, "reaction_energy": -6.6, "type": "addition"}]}